Isomers by computed energy, kcal/mol (gas phase, no zero-point energy; best shapes found; ±0.6 kcal/mol)

| isomer | energy |
|---|---|
| N=C(O)C(=O)NCO | 0.0 |
| N=C(O)C(O)/N=C\O | 15.1 |
| N=C(O)C(O)/N=C/O | 15.3 |
| NC(=O)C1ON1CO | 58.4 |
| N/C(O)=C\O/N=C/O | 67.9 |
| N=C(O)C1ON1CO | 72.0 |
| OCN(O)C1N=C1O | 94.8 |

| isomer | energy |
|---|---|
| CCC1CCOC(=O)[SiH2]1 | 0.0 |
| C=CC(CC)[SiH2]C(=O)O | 4.2 |
| CCC(CCO)[SiH]=C=O | 34.6 |
| CCC1CCOC(O)=[SiH]1 | 35.2 |